Computed reactions, easiest found (gas phase, electronic energies; relative to separate molecules; ±4 kJ/mol)

C=NOSCO.CC#CPCN
- CC(=C=PCN)CNOSCO: barrier 104 kJ/mol   ΔE -72 kJ/mol  (addition)
- CC(=C=PCN)N(C)OSCO: barrier 120 kJ/mol   ΔE -42 kJ/mol  (addition)